Computed reactions and their energies (gas phase, no zero-point energy; closed-shell steps only; ±3 kJ/mol)

{
  "reactant": "C=CC[C@H]1N[C@@H]1C1CCC1",
  "reactions_kj_mol": [
    {
      "product": "C=CCC(=N)CC1CCC1",
      "reaction_energy": -72
    },
    {
      "product": "C=CC/C=N/CC1CCC1",
      "reaction_energy": -43
    },
    {
      "product": "C=CCC/N=C/C1CCC1",
      "reaction_energy": -43
    }
  ]
}